Computed reactions and barriers (gas phase, electronic energies; products apart; from a machine-learned potential, ±0.7 kcal/mol)

C=C1C/C(=C\C)[C:1]([NH2:2])([OH:3])C1 → C=C1C/C(=C\C)[C:1](=[O:3])C1.[NH3:2] (loss of ammonia): broken C1-N2, O3-H4; formed N2-H4; energy change 4.6 kcal/mol, Ea = 39.2 kcal/mol

C=C1C/C(=C\C)[C:1]([NH2:2])([OH:3])C1 → C=C1C/C(=C\C)[C:1](=[NH:2])C1.[OH2:3] (loss of water): broken C1-O3, N2-H4; formed O3-H4; energy change 10.1 kcal/mol, Ea = 51.6 kcal/mol

C=C1CC(N)([OH:3])/[C:1](=[CH:2]/C)C1 → C=C1C[C@]2(N)[C@:1]([CH2:2]C)(C1)[O:3]2 (rearrangement): broken O3-H4; formed C1-O3, C2-H4; energy change 6.5 kcal/mol, Ea = 65.6 kcal/mol

C=C1C/[C:1](=C\C)[C:2](N)([OH:3])C1 → C=C(C/[CH:1]=C\C)C[C:2](N)=[O:3] (rearrangement): broken C1-C2, O3-H4; formed C1-H4; energy change -8.1 kcal/mol, Ea = 70.0 kcal/mol